Calculated reactions (gas phase, electronic energies; relative to separate molecules)

CC1=NC2=NC2CO1

| product | barrier (kcal/mol) |
|---|---|
| C=CN=C=NC(C)=O | 11.4 ± 0.6 |
| CC1=NC(C#N)CO1 | 49.6 ± 2.1 |
| C=C1NC2=NC2CO1 | 70.8 ± 0.6 |

CN(CO)[C@H](S)[C@@H](N)P

| product | barrier (kcal/mol) |
|---|---|
| C[NH+](CO)C([S-])C(N)P | 27.2 ± 0.7 |
| C=O.CN[C@H](S)[C@@H](N)P | 42.9 ± 0.7 |

C=C/C(C)=C/Cl.N=C(N)CCS

| product | barrier (kcal/mol) |
|---|---|
| CC1=CCN[C@](N)(CCS)[C@@H]1Cl | 26.8 ± 0.9 |
| C/C(=C\Cl)C(C)NC(=N)CCS | 40.6 ± 0.8 |
| C/C=C(/C)[C@H](Cl)[C@@H](S)CC(=N)N | 51.4 ± 2.2 |
| C/C=C(\C)C(Cl)/N=C(/N)CCS | 67.4 ± 0.8 |

C/N=C1/C=CO1.N=C(C=O)CCl

| product | barrier (kcal/mol) |
|---|---|
| CNC1(N/C(C=O)=C\Cl)C=CO1 | 36.1 ± 0.8 |

OC1(N=C=S)CN1

| product | barrier (kcal/mol) |
|---|---|
| OC1=NC(=S)NC1 | 34.9 ± 0.5 |
| N#CS.O=C1CN1 | 35.3 ± 0.5 |
| NCC(=O)N=C=S | 41.0 ± 0.5 |
| OC1=NC(=S)CN1 | 48.1 ± 0.5 |
| N#CSCC(=N)O | 52.2 ± 0.5 |
| C/N=C(/O)N=C=S | 63.5 ± 0.5 |

C=C/C(=N/C=S)NF

| product | barrier (kcal/mol) |
|---|---|
| C=CC(/N=C\S)=N/F | 20.6 ± 0.6 |
| C=CC(=N)/N=C\SF | 30.2 ± 0.7 |
| C=CC(=N)N=C=S.F | 42.5 ± 2.1 |

CC(=O)C1=NN1

| product | barrier (kcal/mol) |
|---|---|
| CC(=O)N=C=N | 22.0 ± 2.1 |
| N=C1NCC1=O | 35.8 ± 2.1 |

OC1=NOCC(F)C1

| product | barrier (kcal/mol) |
|---|---|
| O=C1CC(F)CON1 | 39.2 ± 0.6 |
| F.OC1=NOCC=C1 | 59.6 ± 0.6 |
| F.OC1=NOC=CC1 | 65.3 ± 0.6 |
| C=C(O)N=O.C=CF | 69.3 ± 0.6 |